Calculated start, saddle point and product (gas phase, no zero-point energy; ±0.5 kcal/mol)

COCN1CC1O → C=NCC=O.CO (loss of methanol)

16
reactant, positions in Å
C -0.26 -2.28 0.15
O 0.72 -1.33 -0.25
C 0.75 -0.20 0.58
N -0.47 0.57 0.41
C -0.31 2.03 0.48
C -0.52 1.36 -0.81
O 0.57 1.35 -1.68
H -1.26 -1.87 0.08
H -0.16 -3.13 -0.51
H -0.08 -2.60 1.18
H 0.81 -0.49 1.63
H 1.64 0.35 0.29
H -1.11 2.56 0.97
H 0.69 2.40 0.64
H -1.49 1.37 -1.30
H 0.62 0.48 -2.07

16
transition state, 33.5 kcal/mol above the reactant
C 0.07 -2.02 -0.45
O 0.96 -0.92 -0.26
C 0.53 -0.09 1.11
N -0.54 0.74 0.97
C -0.21 2.02 0.33
C -0.79 1.31 -0.81
O -0.12 0.65 -1.67
H -0.96 -1.69 -0.34
H 0.23 -2.40 -1.46
H 0.30 -2.79 0.28
H 0.34 -0.93 1.76
H 1.50 0.38 1.30
H -0.78 2.85 0.73
H 0.86 2.24 0.23
H -1.87 1.36 -0.93
H 0.63 -0.16 -1.01

16
product, -8.7 kcal/mol relative to the reactant
C 0.85 -1.96 -0.87
O 1.50 -0.70 -0.90
C -0.21 0.09 2.03
N -0.99 0.91 1.44
C -0.39 1.68 0.37
C -1.16 1.39 -0.89
O -0.66 0.97 -1.91
H -0.16 -1.89 -0.48
H 0.81 -2.42 -1.86
H 1.43 -2.61 -0.22
H -0.60 -0.52 2.83
H 0.84 -0.03 1.75
H -0.53 2.74 0.60
H 0.67 1.48 0.21
H -2.25 1.56 -0.84
H 0.98 -0.12 -1.46

Bond lengths, start to saddle to product (Å; atoms in order): O2–C3 1.40, 1.65, 3.48; N4–C6 1.46, 1.89, 2.39; O7–H16 0.96, 1.28, 2.01; O2–H16 2.57, 1.12, 0.96